Isomers by computed energy, kJ/mol (gas phase, electronic energies; best shapes found; from a machine-learned potential, ±2 kJ/mol)

isomer,energy
FC(F)(F)c1cnco1,0
FC1=CN=COC1(F)F,63
O=CN=C=CC(F)(F)F,102
FC(F)=C1C=NC(F)O1,116
[C-]#[N+]/C=C(\O)C(F)(F)F,120
FC(F)(F)c1c[nH+][c-]o1,126
FC(F)(F)c1[c-][nH+]co1,197
FC(F)(F)C1C#[N+][CH-]O1,283

isomer,energy
N#CCc1cnco1,0
N#C/C=C1\C=NCO1,46
N#C[C@H]1[C@@H]2N=CO[C@H]12,99
[C-]#[N+]/C=C(\O)CC#N,112
N#CCC=C=NC=O,119
N#CC=C=C/N=C\O,159
C1=NC1c1cnco1,174
[C]1Cc2ocnc2N1,221
N#CCC1C#[N+][CH-]O1,287